Easiest computed reactions found for COC(=O)OCSC, by partner (gas phase, electronic energies; relative to the pair in contact; products in contact; closed-shell steps only; ±0.7 kcal/mol)

methoxide: CO.[CH2-]SCOC(=O)OC, barrier 8.6 kcal/mol, ΔE 7.5 kcal/mol
acetylium: C=[S+]C.COC(=O)OC(C)=O, barrier 8.8 kcal/mol, ΔE -9.1 kcal/mol
cyanide: COC([O-])(C#N)OCSC, barrier 10.1 kcal/mol, ΔE 6.0 kcal/mol
bromide: CBr.COC(=O)OC[S-], barrier 34.2 kcal/mol, ΔE 28.1 kcal/mol
nitronium: C.C=[S+]COC(=O)O[N+](=O)[O-], barrier 57.2 kcal/mol, ΔE 14.5 kcal/mol